Calculated start, saddle point and product (gas phase, electronic energies; ±0.5 kcal/mol)

C=C=CC(=C)C(=O)Cl → C=C1C=C(C(=O)Cl)C1 (ring closure (ring of 4))

Start (Å)
C 1.88 -0.64 1.97
C 1.32 -0.01 0.97
C 0.75 0.61 -0.03
C -0.56 0.20 -0.59
C -1.29 -0.82 -0.14
C -1.01 1.05 -1.73
O -0.40 1.98 -2.15
Cl -2.56 0.61 -2.47
H 2.55 -1.47 1.80
H 1.70 -0.34 2.99
H 1.23 1.46 -0.49
H -0.93 -1.41 0.69
H -2.24 -1.08 -0.58

Saddle point (Å), 35 kcal/mol above the start
C 1.05 -0.54 2.19
C 0.93 -0.24 0.91
C 0.99 0.61 -0.17
C -0.21 0.29 -0.83
C -0.59 -0.99 -0.36
C -0.97 1.22 -1.66
O -0.56 2.24 -2.12
Cl -2.64 0.69 -1.98
H 0.89 -1.55 2.54
H 1.27 0.23 2.92
H 1.80 1.25 -0.48
H 0.11 -1.81 -0.51
H -1.62 -1.26 -0.19

Product (Å), -5 kcal/mol from the start
C 1.24 -0.84 1.95
C 0.61 -0.34 0.88
C 0.78 0.84 0.03
C -0.29 0.50 -0.73
C -0.60 -0.77 0.04
C -0.89 1.17 -1.88
O -0.52 2.19 -2.38
Cl -2.31 0.30 -2.51
H 0.91 -1.76 2.41
H 2.09 -0.33 2.37
H 1.47 1.66 0.02
H -0.48 -1.70 -0.51
H -1.56 -0.77 0.56

Changing bonds at start, saddle and product (Å; atoms numbered as listed): C2–C5 2.95, 2.12, 1.54


C/[O+]=C\OCCO → C1C[OH+]1.COC=O

Start (Å)
C -0.62 0.20 1.13
O 0.19 -0.32 0.00
C 1.28 -0.92 0.27
C -1.48 1.31 0.58
O -2.17 1.76 1.71
O 2.01 -1.40 -0.63
C 1.61 -1.26 -2.04
H -1.22 -0.63 1.49
H 0.05 0.56 1.90
H 1.62 -1.04 1.29
H -0.85 2.09 0.14
H -2.14 0.92 -0.20
H -2.80 2.44 1.47
H 2.39 -1.77 -2.59
H 1.56 -0.21 -2.28
H 0.64 -1.75 -2.16

Saddle point (Å), 25 kcal/mol above the start
C -0.92 0.71 1.32
O 0.38 -0.39 -0.01
C 1.29 -1.17 0.24
C -1.51 1.63 0.38
O -2.06 1.96 1.72
O 2.03 -1.75 -0.65
C 1.75 -1.45 -2.04
H -1.41 -0.22 1.55
H -0.06 1.01 1.90
H 1.58 -1.45 1.25
H -0.92 2.46 0.03
H -2.25 1.26 -0.31
H -2.95 1.57 1.81
H 2.47 -2.03 -2.60
H 1.88 -0.39 -2.21
H 0.74 -1.76 -2.28

Product (Å), 23 kcal/mol from the start
C -1.08 0.86 1.51
O 0.56 -0.52 0.23
C 1.47 -1.32 0.28
C -1.42 1.55 0.28
O -2.15 2.00 1.54
O 2.10 -1.82 -0.75
C 1.67 -1.37 -2.05
H -1.52 -0.10 1.72
H -0.24 1.19 2.09
H 1.87 -1.72 1.21
H -0.80 2.36 -0.06
H -2.07 1.08 -0.43
H -3.05 1.63 1.57
H 2.31 -1.89 -2.75
H 1.79 -0.30 -2.12
H 0.63 -1.64 -2.20

Changing bonds at start, saddle and product (Å; atoms numbered as listed): C1–O2 1.48, 2.16, 2.49; C1–O5 2.28, 1.74, 1.56